Reactions found by calculation (gas phase, electronic energies; reactants and products apart; closed-shell steps only)

C[SiH2]C[C:1](CN)([SiH3:2])[Cl:3]>>C[SiH2]C[CH:1](CN)[SiH2:2][Cl:3]
broken C1–Cl3, Si2–H4; formed C1–H4, Si2–Cl3
ΔE = -34 ± 1 kcal/mol, Ea = 48 ± 1 kcal/mol

C[SiH2]C[C:1]([SiH3])([Cl:2])[CH2:3]N>>C[SiH2]C/[C:1]([SiH3])=[CH:3]\N.[ClH:2]
broken C1–Cl2, C3–H4; formed Cl2–H4
ΔE = 9 ± 1 kcal/mol, Ea = 51 ± 1 kcal/mol

C[SiH2]C[C:1]([SiH3])([Cl:2])[CH2:3]N>>C[SiH2]C/[C:1]([SiH3])=[CH:3]/N.[ClH:2]
broken C1–Cl2, C3–H4; formed Cl2–H4
ΔE = 12 ± 1 kcal/mol, Ea = 52 ± 1 kcal/mol

C[SiH2]C[C:1](CN)([SiH3:2])[Cl:3]>>C[SiH2]C[C:1](CN)=[SiH2:2].[ClH:3]
broken C1–Cl3, Si2–H4; formed Cl3–H4
ΔE = 37 ± 1 kcal/mol, Ea = 62 ± 1 kcal/mol

---

C[C:1]#CNN=[C:2](C)C>>C[C:1]1=[C-][NH+]=N[C:2]1(C)C
formed C1–C2
ΔE = 10 ± 1 kcal/mol, Ea = 46 ± 1 kcal/mol

CC#CN[N:1]=C(C)[CH3:2]>>CC#CN[NH:1]C(C)=[CH2:2]
broken C2–H3; formed N1–H3
ΔE = 10 ± 1 kcal/mol, Ea = 67 ± 1 kcal/mol

CC(C)=[N:4][NH:3][C:2]#[C:1]C>>CC(C)=[N+:4]1[C:1](C)=[CH:2][N-:3]1
broken N3–H5; formed C1–N4, C2–H5
ΔE = 18 ± 1 kcal/mol, Ea = 71 ± 1 kcal/mol

---

C/[C:4](N)=[CH:5]\Cl.N1O[C:2]([SH:1])([Cl:3])S1>>C[C:4](N)([Cl:3])[CH2:5]Cl.N1O[C:2](=[S:1])S1
broken S1–H6, C2–Cl3; formed Cl3–C4, H6–C5
ΔE = -26 ± 1 kcal/mol, Ea = 18 ± 1 kcal/mol

---

CC[C@H:1]1[O:2][C@@:3]1(C)[Cl:4]>>CC[CH:1]([C:3](C)=[O:2])[Cl:4]
broken C1–O2, C3–Cl4; formed C1–Cl4
ΔE = -21 ± 1 kcal/mol, Ea = 43 ± 1 kcal/mol

CC[C@H]1O[C@@:1]1([CH3:2])[Cl:3]>>CCC1O[C:1]1=[CH2:2].[ClH:3]
broken C1–Cl3, C2–H4; formed Cl3–H4
ΔE = 29 ± 1 kcal/mol, Ea = 49 ± 1 kcal/mol

C[C@]1(Cl)[C@@H:2]([CH2:1]C)[O:3]1>>CC(Cl)(/[CH:2]=[CH:1]/C)[OH:3]
broken C1–H4, C2–O3; formed O3–H4
ΔE = -12 ± 1 kcal/mol, Ea = 57 ± 1 kcal/mol

CC[C@H:1]1[O:2][C@@:3]1(C)Cl>>CC[C:1](=[O:2])[CH:3](C)Cl
broken C1–H4, O2–C3; formed C3–H4
ΔE = -21 ± 1 kcal/mol, Ea = 58 ± 2 kcal/mol

CC[C@H]1[O:1][C@:2]1(Cl)[CH3:3]>>CCC([OH:1])[C:2](Cl)=[CH2:3]
broken O1–C2, C3–H4; formed O1–H4
ΔE = -6 ± 1 kcal/mol, Ea = 65 ± 1 kcal/mol

---

F/C(N=[O:4])=[C:3]1/[C@@H]([C:2]#[CH:1])[C@@H]1F>>FC1=N[O:4][CH:1]=[C:2]2[C@H]3[C@H](F)[C@:3]132
formed C1–O4, C2–C3
ΔE = -11 ± 1 kcal/mol, Ea = 27 ± 1 kcal/mol

---

C[C@@H](CCl)[C@@H:2]([O:1]C)[OH:3]>>CC(CCl)[CH:2]=[O:3].C[OH:1]
broken O1–C2, O3–H4; formed O1–H4
ΔE = 16 ± 1 kcal/mol, Ea = 46 ± 1 kcal/mol

CO[C@@H](O)[C@@H:1](C)[CH2:2][Cl:3]>>COC(O)[C:1](C)=[CH2:2].[ClH:3]
broken C1–H4, C2–Cl3; formed Cl3–H4
ΔE = 19 ± 1 kcal/mol, Ea = 62 ± 1 kcal/mol

CO[C@@H:1]([OH:2])[C@@H:3](C)CCl>>CO/[CH:1]=[C:3](\C)CCl.[OH2:2]
broken C1–O2, C3–H4; formed O2–H4
ΔE = 18 ± 1 kcal/mol, Ea = 70 ± 1 kcal/mol

C[O:1][C@@H:2](O)[C@@H:3](C)CCl>>C/[C:3](CCl)=[CH:2]/O.C[OH:1]
broken O1–C2, C3–H4; formed O1–H4
ΔE = 23 ± 1 kcal/mol, Ea = 75 ± 1 kcal/mol

CO[C@@H:1]([OH:2])[C@@H:3](C)CCl>>CO[CH:1]=[O:2].C[CH2:3]CCl
broken C1–C3, O2–H4; formed C3–H4
ΔE = 2 ± 1 kcal/mol, Ea = 84 ± 1 kcal/mol

C[C@@H](CCl)[C@H:3](O)[O:2][CH3:1]>>CC(CCl)[C:3](O)=[O:2].[CH4:1]
broken C1–O2, C3–H4; formed C1–H4
ΔE = -17 ± 1 kcal/mol, Ea = 98 ± 1 kcal/mol